Lowest calculated barriers found (electronic energies, gas phase; reactants and products apart; closed-shell steps only)

Reactions of O=C=C1C(=O)C2CCCPN12
1. O=CC1=C([O-])C2CCCP=[N+]12; Ea = 40.2 ± 0.8 kcal/mol, energy change -7.9 ± 0.8 kcal/mol  ([1,4] hydrogen shift)
2. O=C=C(C=O)[N+]1=CCCC[P-]1; Ea = 51.9 ± 0.8 kcal/mol, energy change 11.9 ± 0.8 kcal/mol
3. C1=NPCCC1.O=C=C=C=O; Ea = 56.4 ± 2.3 kcal/mol, energy change -2.8 ± 0.8 kcal/mol  (retro-[2+2] cycloaddition)
4. O=CC1=C([O-])C2CCC=[PH]=[N+]12; Ea = 60.6 ± 1.0 kcal/mol, energy change 34.7 ± 2.2 kcal/mol  ([1,5] hydrogen shift)


Reactions of C[C@H]1CC(O)(O)N(C)[C@H]1S
1. C[C@H]1CC(O)=[N+](C)[C@H]1[S-].O; Ea = 26.6 ± 0.7 kcal/mol, energy change 26.8 ± 0.7 kcal/mol  (loss of water)
2. CC1CC(O)(O)[NH+](C)C1[S-]; Ea = 27.9 ± 0.7 kcal/mol, energy change 11.5 ± 0.7 kcal/mol  ([1,3] hydrogen shift)
3. C[C@H]1CC(=O)N(C)[C@H]1S.O; Ea = 32.5 ± 0.7 kcal/mol, energy change -8.4 ± 0.7 kcal/mol  (loss of water)
4. CN[C@@H](S)[C@@H](C)CC(=O)O; Ea = 34.4 ± 0.7 kcal/mol, energy change -6.6 ± 0.7 kcal/mol
5. CCCC(O)(O)N(C)C=S; Ea = 75.0 ± 0.7 kcal/mol, energy change 1.4 ± 0.7 kcal/mol


Reactions of Cl[C@H]1[C@H]2NSS[Si@@H]1NO2
1. [O-]N[Si@H]1SS[NH+]=C[C@@H]1Cl; Ea = 48.0 ± 2.1 kcal/mol, energy change 42.0 ± 2.1 kcal/mol  (ring opening)
2. Cl/C=C\NSS[SiH]1NO1; Ea = 48.4 ± 0.6 kcal/mol, energy change 11.6 ± 0.6 kcal/mol


Reactions of CC(S)(Br)CS.O=C(Cl)CNS
1. CC(S)(Br)CSC(=O)CNS.Cl; Ea = 24.8 ± 0.8 kcal/mol, energy change -3.6 ± 0.8 kcal/mol
2. CC(Br)(CS)SC(=O)CNS.Cl; Ea = 31.2 ± 0.8 kcal/mol, energy change -2.5 ± 0.8 kcal/mol
3. C[C@](S)(Br)CS[C@@](O)(Cl)CNS; Ea = 41.9 ± 0.8 kcal/mol, energy change -4.7 ± 0.8 kcal/mol  (addition)


Reactions of C/C=N/N(C)CSC
1. CC#N.CNCSC; Ea = 56.8 ± 0.6 kcal/mol, energy change -14.9 ± 0.6 kcal/mol


Reactions of CC(Cl)C1=NC1.CCC1=CN1N
1. CCC12[CH-][N+]1(N)CC(C(C)Cl)=N2; Ea = 34.4 ± 2.2 kcal/mol, energy change -46.8 ± 0.8 kcal/mol